Isomers, calculated energies in kJ/mol (gas phase, no zero-point energy; best shapes found; ±3 kJ/mol)

| isomer | energy |
|---|---|
| CC/C(=C/C(=O)O)NC | 0 |
| CC/C(CC(=O)O)=N\C | 25 |
| C/N=C1\CCC(O)(O)C1 | 63 |

---

| isomer | energy |
|---|---|
| CC1(S)SCCC1=N | 0 |
| CC(=S)/C(N)=C/CS | 42 |
| CC(=S)C(=N)CCS | 54 |